Calculated relative energies of isomers, kcal/mol (gas phase, no zero-point energy; best shapes found; machine-learned potential, ±0.4 kcal/mol)

ClC1C=COC1  0.0
C=C1OCC1Cl  19.4
C#CC(O)CCl  26.3
C#CC(Cl)CO  26.8
OCC=C=CCl  28.1
OCC1C=C1Cl  47.6

CC(C)=C1C=C(N)C1(C)C=O  0.0
CC1=C2CC(=N)[C@]2(C)[C@H](O)C1  4.8
CC1=C2C=C(N)[C@]2(C)[C@H](O)C1  10.6
C=C1C[C@@H](O)[C@@]2(C)[C@]3(N)C[C@@]132  24.1